Loss of formic acid, calculated reaction energy and barrier (electronic energies, gas phase; products apart; closed-shell steps only; ±0.5 kcal/mol)

(reaction energy, barrier; kcal/mol)
O=COCC1CCC1>>C=C1CCC1.O=CO  16  56
NCOCC(O)O>>COCN.O=CO  3  85
NCOC=O>>C=N.O=CO  20  28
O=COCS>>C=S.O=CO  18  31
C=C(C)N(C)C(O)O>>CN=C(C)C.O=CO  -4  26
O=C[C@]12C=NC[C@H]1OCO2>>O=CC1=CCN=C1.O=CO  -9  85